Isomers, calculated energies in kcal/mol (gas phase, no zero-point energy; best shapes found; ±0.6 kcal/mol)

isomer,energy
CC/C=C(/C=C\N)COC,0
CC/C=C(\C=C\N)COC,1
CC/C=C(/C=C/N)COC,3
C=C/C=C(\CCN)COC,8
COC/C(=C/CN)C1CC1,17
COC[C@H](C1CC1)[C@H]1CN1,27

isomer,energy
CC(=O)/C(=C\C(=O)O)C1CC1,0
O=C1C=C(C2CC2)C(O)CO1,7
O=C(O)/C=C(/C1CC1)C1CO1,26

isomer,energy
CC(O)(O)C(=O)/C(S)=C\O,0
CC(O)(O)C(=O)C(=S)CO,11
CC(O)(O)C1(O)OCC1=S,20

isomer,energy
CC/C(C)=C(\C)C(=N)Cl,0
C=C(CC)/C(C)=C(\N)Cl,6
C/C(=C(/N)Cl)C1(C)CC1,12
CCC1(C)NC(Cl)=C1C,15
C=C(CC)[C@]1(C)N[C@H]1Cl,20

isomer,energy
CCC1(C)OC=NC1=O,0
C/C=C(\C)C(=O)NC=O,4
C[C@H]1C=NC(=O)[C@@]1(C)O,8
C[C@H]1[C@@H]2NC(=O)[C@@]1(C)O2,26
C[C@H]1[C]NC(=O)[C@@]1(C)O,40
C[C@@H](C=O)[C@]1(C)NC1=O,40
C[C@H]1[C@@H]2N=C(O)[C@@]1(C)O2,42
C[C@H]1C=[NH+]C(=O)[C@@]1(C)[O-],53

isomer,energy
C/C=C/C=C/c1ccc(Cl)cc1,0
C=C/C=C\Cc1ccc(Cl)cc1,6
Clc1ccc(/C=C/C2CC2)cc1,13
CCC=C=Cc1ccc(Cl)cc1,15